Calculated barriers (electronic energies, gas phase; relative to separate molecules; from a machine-learned potential, ±1.1 kcal/mol)

From CC#CN1C([O-])=C=[S+]N1C.S=C=NP1C=N1

| product | barrier (kcal/mol) |
|---|---|
| C=C=C(C1NP1N=C=S)N1C([O-])=C=[S+]N1C | 20.7 |